[R]C1CO1 with fluoride: computed barriers for 7 substituents R (electronic energies, gas phase; relative to the pair in contact; lowest routes found)

R = methylthio: CSC1CO1.[F-] → CSC(F)C[O-]

barrier, kcal/mol
C1CO1.[F-] → [O-]CCF: 7.7 ± 0.3
CSC1CO1.[F-] → CSC(F)C[O-]: 16.1 ± 0.4
C=C(C)C1CO1.[F-] → C=C(C)C(F)C[O-]: 13.0 ± 0.5
C1CC(C2CO2)C1.[F-] → [O-]CC(F)C1CCC1: 13.9 ± 0.6
FC(F)C1CO1.[F-] → [O-]CC(F)C(F)F: 14.0 ± 0.5
[F-].c1ccc(OC2CO2)cc1 → [O-]CC(F)Oc1ccccc1: 18.9 ± 0.8
Fc1ccc(C2CO2)cc1.[F-] → [O-]CC(F)c1ccc(F)cc1: 16.2 ± 0.8